Loss of nitrogen: 4 computed examples (gas phase, no zero-point energy; products apart)

reaction energy, barrier in kcal/mol
- C#CC(O)NC(=C)N=N → C#CC(O)[NH2+][C-]=C.N#N: 17.1 ± 0.6, 42.6 ± 0.6
- CC(SN=N)C1(C)CC1 → CC[C@@]1(C)S[C@H]1C.N#N: -67.3 ± 0.6, 31.5 ± 0.6
- C/N=N\SC(C)C → CSC(C)C.N#N: -55.5 ± 0.5, 36.0 ± 2.1
- C=CC(CC)(N=N)C(=C)C → C=C(C)/C(=C/C)CC.N#N: -60.4 ± 0.7, 11.2 ± 0.7